Calculated reactions (gas phase, no zero-point energy; products apart)

C/C([CH2:1][PH:2][OH:3])=[C:4](/S)Br → CC(=[CH2:1])[CH:4](S)Br.[PH:2]=[O:3] (fragmentation): broken C1–P2, O3–H5; formed C4–H5; Ea = 138 ± 2 kJ/mol, ΔE = +119 ± 2 kJ/mol

C/C(CPO)=[C:1](/[SH:2])[Br:3] → CC(CPO)=[C:1]=[S:2].[BrH:3] (loss of hydrogen bromide): broken C1–Br3, S2–H4; formed Br3–H4; Ea = 194 ± 2 kJ/mol, ΔE = +84 ± 2 kJ/mol

C/C(=C(\Br)[SH:3])[CH2:1][PH:2]O → CC(C(Br)=[S:3])=[CH2:1].O[PH2:2] (fragmentation): broken C1–P2, S3–H4; formed P2–H4; Ea = 196 ± 2 kJ/mol, ΔE = +101 ± 2 kJ/mol

C/[C:1](CPO)=C(\Br)[SH:2] → C[CH:1](CPO)C(Br)=[S:2] ([1,3] hydrogen shift): broken S2–H3; formed C1–H3; Ea = 246 ± 2 kJ/mol, ΔE = -8 ± 2 kJ/mol

C/[N:1]=N/[C:2]1(Cl)OC[SiH2:3]1 → C[N:1]1N=[C:2](Cl)OC[SiH2:3]1 ([1,3] shift of a group): broken C2–Si3; formed N1–Si3; Ea = 91 ± 2 kJ/mol, ΔE = -137 ± 2 kJ/mol

C1O[C:2](/N=N/[CH3:1])([Cl:3])[SiH2]1 → C1O/[C:2](=N/N=[CH2:1])[SiH2]1.[ClH:3] (loss of hydrogen chloride): broken C1–H4, C2–Cl3; formed Cl3–H4; Ea = 177 ± 2 kJ/mol, ΔE = +12 ± 3 kJ/mol

C/N=N/[C:1]1(Cl)[SiH2]C[O:2]1 → CN=[N+]=[C:1](Cl)[SiH2]C[O-:2] (ring opening): broken C1–O2; Ea = 193 ± 9 kJ/mol, ΔE = +182 ± 9 kJ/mol

C1O[C:2](/N=N/[CH3:1])([Cl:3])[SiH2]1 → C1O/[C:2](=N\N=[CH2:1])[SiH2]1.[ClH:3] (loss of hydrogen chloride): broken C1–H4, C2–Cl3; formed Cl3–H4; Ea = 205 ± 2 kJ/mol, ΔE = +26 ± 2 kJ/mol

C/N=N/[C:1]1([Cl:2])OC[SiH2:3]1 → C/N=N/[C:1]1=[SiH:3]CO1.[ClH:2] (loss of hydrogen chloride): broken C1–Cl2, Si3–H4; formed Cl2–H4; Ea = 206 ± 2 kJ/mol, ΔE = +152 ± 2 kJ/mol

C/N=N/[C:1]1([Cl:2])[SiH2][CH2:4][O:3]1 → C/N=N/[C:1]([SiH2][CH2:4][Cl:2])=[O:3] (rearrangement): broken C1–Cl2, O3–C4; formed Cl2–C4; Ea = 228 ± 2 kJ/mol, ΔE = -92 ± 2 kJ/mol